Easiest reactions found, calculated (electronic energies, gas phase; products apart; closed-shell steps only)

reaction, barrier, reaction energy (kcal/mol)
C[C@H]1N[C@H](Cl)[C@](C)(S)N1>>C[C@H]1N=C[C@](C)(S)N1.Cl,16.0 ± 0.6,11.4 ± 0.6
C[C@H]1N[C@H](Cl)[C@](C)(S)N1>>C[C@H]1N[C@H](Cl)[C@](C)([S-])[NH2+]1,31.0 ± 0.6,21.3 ± 0.6
C[C@H]1N[C@H](Cl)[C@](C)(S)N1>>CC1=N[C@@H](C)N[C@@H]1Cl.S,39.9 ± 0.6,6.9 ± 0.6
C=CS(=O)(=O)CCC(C)C>>C=CS(=O)(O)=CCC(C)C,63.1 ± 0.7,47.9 ± 0.7
C=CS(=O)(=O)CCC(C)C>>C=C=S(=O)(O)CCC(C)C,65.0 ± 0.7,56.4 ± 0.7
C=CS(=O)(=O)CCC(C)C>>C=CS1(=O)(O)CCC(C)C1,85.7 ± 0.7,53.9 ± 0.7
C=CS(=O)(=O)CCC(C)C>>CC1CCC=S(=O)(O)CC1,85.9 ± 0.7,27.2 ± 0.7
C=CS(=O)(=O)CCC(C)C>>CC1C(C)(C)CCS1(=O)=O,89.0 ± 0.8,-23.7 ± 0.7
C=CS(=O)(=O)CCC(C)C>>CC1(C)CC=S(=O)(O)CC1,91.8 ± 0.7,22.9 ± 0.7
C=C1CN2C[C@]2(N)[C@H]1C>>C=C1CNCC(=N)C1C,57.7 ± 0.6,-13.3 ± 0.6
C=C1CN2C[C@]2(N)[C@H]1C>>C=C(C)[C@H](C)[C@@]1(N)C=N1,60.3 ± 0.6,18.1 ± 0.6
C=C1CN2C[C@]2(N)[C@H]1C>>C=C1C=N[C@@](C)(N)[C@H]1C,66.6 ± 2.1,-22.4 ± 0.6
CC=C=CCC(=O)CF>>C/C=C/[C@H]1CC(=O)[C@H]1F,52.4 ± 2.1,-9.0 ± 0.6
CC=C=CCC(=O)CF>>C/C=C\[C@H]1CC(=O)[C@@H]1F,53.8 ± 2.1,-8.9 ± 0.6
CC=C=CCC(=O)CF>>C/C=C1\C=CC(CF)O1,64.5 ± 0.6,-17.2 ± 0.6
CC=C=CCC(=O)CF>>CC=C=C/C=C(/O)CF,65.9 ± 0.6,6.5 ± 0.6
CC=C=CCC(=O)CF>>C/C=C1/C=CC(CF)O1,66.0 ± 0.6,-18.5 ± 0.6
CC=C=CCC(=O)CF>>CC=C=CC/C(O)=C\F,69.8 ± 0.6,11.5 ± 0.6